Calculated reactions, lowest barriers found (electronic energies, gas phase; products apart, ions in contact; closed-shell steps only; from a machine-learned potential, ±0.6 kcal/mol)

**C[C@H]1CC[C@@](C)(Cl)C1**

| product | barrier (kcal/mol) | reaction energy (kcal/mol) | kind |
|---|---|---|---|
| C=C1CCC(C)C1.Cl | 47 | 21 | loss of hydrogen chloride |
| CC1=CCC(C)C1.Cl | 48 | 18 | loss of hydrogen chloride |
| CC1=CC(C)CC1.Cl | 51 | 18 | loss of hydrogen chloride |
| C[C@@H]1C[C@H](C)[C@H](Cl)C1 | 60 | 2 |  |
| C[C@H]1CC[C@@H](C)[C@H]1Cl | 62 | 2 |  |
| C[C@H]1CC[C@@H](CCl)C1 | 67 | 4 |  |
| C=CCCC(C)(C)Cl | 107 | 17 |  |

**C1CC([C@H]2C[C@@H]3CCC[C@H]2C3)C1**

| product | barrier (kcal/mol) | reaction energy (kcal/mol) | kind |
|---|---|---|---|
| C1=CCC(CCC2CCC2)CC1 | 114 | 14 |  |

**[O-]C(F)/C=C\Cl**

| product | barrier (kcal/mol) | reaction energy (kcal/mol) | kind |
|---|---|---|---|
| O=C/C=C\Cl.[F-] | 10 | 9 | dissociation |
| C#C.O=CF.[Cl-] | 31 | -8 |  |